[1,3] hydrogen shift, calculated reaction energy (electronic energies, gas phase; closed-shell steps only; from a machine-learned potential)

(reaction energy; kJ/mol)
CC(=O)C(=O)CC(=O)[O-]>>CC(=O)C(=O)/C=C(\[O-])O  16 ± 2
O=C(O)C(=O)NCO>>O=C(O)/C(O)=N\CO  73 ± 2
CS(=O)(=O)CC(O)CO>>CS(=O)(O)=CC(O)CO  176 ± 3
NCC(O)CO>>[NH3+]C[C-](O)CO  295 ± 2
O=CCC(O)CO>>O/C=C\C(O)CO  30 ± 1
C=CCC(=N)C(=C)S>>C=CCC(=N)C(C)=S  -23 ± 2
C=C=C/C=C(\Cl)C(=O)C(=O)S>>C=C=C/C=C(\Cl)C(=O)C(O)=S  14 ± 3
N#CCC(=O)CC(=O)[O-]>>N#CCC(=O)/C=C(\[O-])O  4 ± 3
O=C1C=COC1>>Oc1ccoc1  22 ± 1
O=C([O-])CC(=O)c1ccncc1>>O=C(/C=C(/[O-])O)c1ccncc1  -42 ± 4